Calculated reactions, lowest barriers found (gas phase, electronic energies; reactants and products apart; closed-shell steps only)

product, barrier, reaction energy (kcal/mol)

Reactions of N#CN(F)N1NO1.NC1(P)CCN1
N=C(NC1(P)CCN1)N(F)N1NO1	43.2 ± 0.9	-29.5 ± 0.9

Reactions of CSC=C=C(C)C(N)=O
CS/C=C1\OC(N)=C1C	46.0 ± 0.7	26.8 ± 0.6
CSC=C=C(C)C(=N)O	47.2 ± 0.6	10.6 ± 0.6
CC=C=CSC.N=C=O	78.2 ± 0.6	18.1 ± 0.6

Reactions of CC1(C)OC(Cl)C1=O
C=C(C)C(=O)C(O)Cl	56.9 ± 0.6	-9.4 ± 0.6
CC1(C)OC1C(=O)Cl	58.0 ± 0.6	-2.9 ± 0.6
CC(C)(C=O)O[C]Cl	58.3 ± 0.6	36.5 ± 0.6
CC(C)=O.ClC1[C]O1	85.7 ± 0.7	69.1 ± 0.6

Reactions of C=C1[C@@H](CBC)[C@H]1CC
C=C/C(=C/CC)CBC	77.0 ± 0.7	-21.8 ± 0.6
C=C/C(=C/CBC)CC	77.9 ± 0.7	-22.5 ± 0.6
C#CC(CC)CCBC	80.8 ± 2.1	-4.1 ± 0.6

Reactions of C=CC1N(SC)C1(C)C
C=C(C)N(/C=C\C)SC	43.7 ± 0.7	-8.1 ± 0.6
C=C/C(=N/SC)C(C)C	56.0 ± 0.6	-18.7 ± 0.6
C=C(C)N(/C=C/C)SC	57.2 ± 0.6	-10.3 ± 0.6

Reactions of C[C@@H]1C[Si@]1(C)C(C)(C)SN
C=C[Si](C)(C)C(C)(C)SN	61.0 ± 2.1	-19.6 ± 0.7

Reactions of CC1(C)CC(=N)C(=S)C1
CC1(C)C=C(S)C(=N)C1	64.8 ± 0.7	-2.4 ± 0.6
CC1(C)C[NH+]=C=C([S-])C1	84.2 ± 2.1	38.3 ± 0.6
CC1(C)C=C([S-])C(=[NH2+])C1	85.2 ± 0.7	5.6 ± 0.6
CC(C)(C)CC(=S)C#N	99.4 ± 0.7	7.3 ± 0.6

Reactions of C=CNC(=C)NNS
C=CN/C(C)=[NH+]/N[S-]	17.9 ± 0.6	10.0 ± 0.6
C=CNC(C)=N.N=S	25.1 ± 0.6	-1.3 ± 2.1
C=CN/C(C)=N\NS	46.0 ± 0.6	-15.3 ± 0.6
C=C/N=C(/C)NNS	55.9 ± 0.6	-7.8 ± 0.6
C=C1NCCSNN1	68.0 ± 2.1	-13.0 ± 0.6

Reactions of O=CN(OCN=O)C1CO1
[O-]/N=C\O/[N+](=C\O)C1CO1	30.7 ± 0.7	29.8 ± 0.7
O=CCO/C=N/OCN=O	37.8 ± 0.7	-9.2 ± 0.7
O/C=N/C1CO1.O=CN=O	47.8 ± 2.1	-19.3 ± 2.1
O=CCN(C=O)OCN=O	55.9 ± 0.7	-19.7 ± 0.7
O=CN(O/C=N/O)C1CO1	62.9 ± 0.7	-15.2 ± 0.7

Reactions of C[C@@H]1C[C@H](N)CCC1(C)C
CC1CC=CCC1(C)C.N	77.8 ± 0.7	14.7 ± 0.7
CC(C)C(C)(C)CCC=N	103.8 ± 0.7	18.3 ± 0.7

Reactions of C=C(N)C#CO[C@@H]1C[C@@H]1F
C=C(N)C(=C=O)C/C=C\F	44.9 ± 0.7	-53.6 ± 0.7
C=CC(F)C(=C=O)C(=C)N	45.7 ± 0.7	-54.7 ± 0.7
CC(=N)C#CO[C@@H]1C[C@@H]1F	63.4 ± 0.7	-4.5 ± 0.7
C=C(N)C#CO/C=C(/C)F	72.2 ± 0.7	-13.4 ± 0.7
C#CO[C@@H]1C[C@@H]1F.C=C=N	97.0 ± 0.8	32.3 ± 0.7

Reactions of C=C(F)c1ccno1.CC(N)N=O
C=C(F)C1(O/N=C(\C)N)CC=NO1	35.9 ± 0.9	-20.8 ± 0.9
C[C@@H](N=O)NC[C@H](F)c1ccno1	54.4 ± 0.9	-14.0 ± 0.9
C[C@@H](N=O)N[C@@](C)(F)c1ccno1	56.2 ± 0.9	-22.1 ± 0.9
C/C(F)=C1/ON=C[C@@H]1N[C@@H](C)N=O	64.3 ± 1.1	6.2 ± 0.9